Computed activation energies (gas phase, no zero-point energy; relative to separate molecules; closed-shell steps only; from a machine-learned potential)

**C=CC(CP)OC**

| product | barrier (kcal/mol) |
|---|---|
| C/C=C/CP.C=O | 46.9 ± 0.5 |
| C/C=C\CP.C=O | 49.7 ± 0.5 |
| COC1CCPC1 | 55.9 ± 0.6 |
| C=CC=C.COP | 62.6 ± 0.5 |
| C=CCOC.C=P | 72.7 ± 2.1 |
| CO[C@H]1C[C@@H]1CP | 72.9 ± 2.1 |
| C=C=CCP.CO | 79.4 ± 0.5 |

---

**B[C@]1(O)[C@H]2CC[C@]1(O)C2**

| product | barrier (kcal/mol) |
|---|---|
| B[C@@]1(O)C(=O)CC[C@H]1C | 72.4 ± 0.6 |

---

**O=N[C@]12C[C@H]1N=N2**

| product | barrier (kcal/mol) |
|---|---|
| O=NC1=NN=CC1 | 12.9 ± 2.1 |
| C1ON=C2N=NC12 | 18.8 ± 0.5 |
| N#N.O=NC1=CC1 | 31.4 ± 2.1 |

---

**C/C=C\N=S.O=c1ncc(=S)oo1**

| product | barrier (kcal/mol) |
|---|---|
| CC=C=NSSC1C=NC(=O)OO1 | 19.0 ± 2.2 |
| C=C[C@H](N=S)S[C@@H]1C=NC(=O)OO1 | 26.7 ± 2.2 |

---

**CC1=CS[C@H](C)S[C@@H]1CO**

| product | barrier (kcal/mol) |
|---|---|
| C/C(C=S)=C\CO.CC=S | 41.0 ± 0.7 |
| C=C1SC(C)SC=C1C.O | 65.3 ± 0.7 |
| C[C@H]1SC[C@]2(C)OC[C@H]2S1 | 88.5 ± 0.8 |
| C/C(=C\CO)C(C)SC=S | 94.6 ± 0.7 |

---

**C=C(Cl)C1=C(C)C1O**

| product | barrier (kcal/mol) |
|---|---|
| CC(Cl)=C=C(C)C=O | 33.5 ± 0.6 |
| C=C(Cl)/C=C(\C)C=O | 35.2 ± 0.6 |
| C=C(Cl)/C(C=O)=C\C | 39.8 ± 0.6 |
| C=C1/C(=C(\C)Cl)C1O | 46.6 ± 0.6 |
| C=C1/C(=C(/C)Cl)C1O | 64.8 ± 0.6 |
| C=C(Cl)C1=CC1=C.O | 66.2 ± 0.6 |
| CC1=CC/1=C(/Cl)CO | 70.0 ± 0.6 |